Calculated reactions and barriers (gas phase, no zero-point energy; relative to separate molecules; machine-learned potential, ±0.8 kcal/mol)

reactant: O/C(=C/C=[CH2:1])C(Br)=[CH2:2]
product: OC1=C(Br)[CH2:2][CH2:1]C=C1
bonds: formed C1–C2
barrier: 30 kcal/mol
reaction energy: -23 kcal/mol

---

reactant: CS/C([SH:1])=[N:2]\Cl.OC(S)[C:3]#[C:4]P
product: CSC(=[S:1])[N:2](Cl)/[C:3](C(O)S)=[CH:4]/P
bonds: broken S1–H5; formed N2–C3, H5–C4
barrier: 25 kcal/mol
reaction energy: -37 kcal/mol

reactant: CS/C(=N\Cl)[SH:1].OC(S)[C:2]#[C:3]P
product: CS/C(=N\Cl)[S:1]/[C:2](C(O)S)=[CH:3]/P
bonds: broken S1–H4; formed S1–C2, H4–C3
barrier: 42 kcal/mol
reaction energy: -34 kcal/mol